Computed activation energies (electronic energies, gas phase; relative to separate molecules; from a machine-learned potential)

Br.N#Cc1ccc(-c2ccco2)cc1
- N#Cc1ccc(C2=CC(Br)CO2)cc1: activation energy 1.13 ± 0.04 eV  (addition)
- N#Cc1ccc([C@@H]2C=C[C@@H](Br)O2)cc1: activation energy 1.21 ± 0.04 eV  (addition)
- N#CC1=CC(Br)/C(=C2\CC=CO2)C=C1: activation energy 1.28 ± 0.04 eV  (addition)
- N#Cc1ccc(C2=CCC(Br)O2)cc1: activation energy 1.45 ± 0.04 eV  (addition)
- N#Cc1ccc([C@@H]2OC=C[C@H]2Br)cc1: activation energy 1.51 ± 0.04 eV  (addition)
- N#CC1=CC/C(=C2/OC=CC2Br)C=C1: activation energy 1.54 ± 0.04 eV  (addition)
- N#CC1=CCC(Br)(c2ccco2)C=C1: activation energy 1.83 ± 0.05 eV  (addition)

Br.Oc1ccco1
- Br.O=C1CC=CO1: activation energy 0.33 ± 0.02 eV
- OC1(Br)C=CCO1: activation energy 0.58 ± 0.02 eV  (addition)
- O[C@@H]1C=C[C@@H](Br)O1: activation energy 1.13 ± 0.02 eV  (addition)
- OC1=CCC(Br)O1: activation energy 1.41 ± 0.02 eV  (addition)

Br.FCc1ccco1
- FCC1(Br)C=CCO1: activation energy 0.89 ± 0.03 eV  (addition)
- FC[C@@H]1C=C[C@@H](Br)O1: activation energy 1.11 ± 0.03 eV  (addition)
- FCC1=CC(Br)CO1: activation energy 1.17 ± 0.03 eV  (addition)
- FCC1(Br)CC=CO1: activation energy 1.35 ± 0.03 eV  (addition)
- FC[C@@H]1OC=C[C@H]1Br: activation energy 1.39 ± 0.03 eV  (addition)
- FCC1=CCC(Br)O1: activation energy 1.47 ± 0.03 eV  (addition)